Calculated reactions, lowest barriers found (gas phase, electronic energies; products apart; closed-shell steps only; from a machine-learned potential)

From FC([SiH3])COCCl
1. C=CF.[SiH3]OCCl; Ea = 40.1 ± 0.5 kcal/mol, ΔE = -9.4 ± 0.5 kcal/mol
2. F[SiH2]CCOCCl; Ea = 52.0 ± 0.5 kcal/mol, ΔE = -56.6 ± 0.5 kcal/mol
3. COCC(F)[SiH2]Cl; Ea = 52.7 ± 0.5 kcal/mol, ΔE = -34.6 ± 0.5 kcal/mol
4. C=CF.C=O.[SiH3]Cl; Ea = 58.5 ± 0.5 kcal/mol, ΔE = 3.1 ± 0.5 kcal/mol
5. C=C(F)[SiH3].OCCl; Ea = 67.6 ± 0.5 kcal/mol, ΔE = 12.1 ± 0.5 kcal/mol
6. F.[SiH2]=CCOCCl; Ea = 72.5 ± 0.5 kcal/mol, ΔE = 25.6 ± 0.5 kcal/mol  (loss of hydrogen fluoride)

From C=C/C(=N\SC)C(F)=C(C)C
1. C=C/C(NSC)=C(\F)C(=C)C; Ea = 36.1 ± 0.8 kcal/mol, ΔE = 9.2 ± 0.8 kcal/mol  ([1,5] hydrogen shift)
2. CSN1CC=C1C(F)=C(C)C; Ea = 60.4 ± 0.8 kcal/mol, ΔE = 19.0 ± 0.8 kcal/mol  (ring closure (ring of 4))
3. C#C.CSN=C=C(F)C(C)C; Ea = 87.8 ± 0.8 kcal/mol, ΔE = 59.6 ± 0.8 kcal/mol  (loss of acetylene)

From CC(N)(CN)CSN
1. C/C(=C\SN)CN.N; Ea = 64.8 ± 0.6 kcal/mol, ΔE = 15.5 ± 0.6 kcal/mol  (loss of ammonia)
2. C=C(CN)CSN.N; Ea = 72.5 ± 0.6 kcal/mol, ΔE = 17.9 ± 0.6 kcal/mol  (loss of ammonia)
3. CC(N)(CCN)SN; Ea = 73.6 ± 0.6 kcal/mol, ΔE = -2.7 ± 0.6 kcal/mol
4. CC(=N)CN.CSN; Ea = 81.4 ± 0.6 kcal/mol, ΔE = 16.6 ± 0.6 kcal/mol
5. C.N=C(CN)CSN; Ea = 83.6 ± 2.1 kcal/mol, ΔE = 14.5 ± 0.6 kcal/mol  (loss of methane)
6. C=N.CC(N)CSN; Ea = 101.9 ± 0.6 kcal/mol, ΔE = 23.5 ± 0.6 kcal/mol

From O[C@H](CF)[C@@H](O)P
1. O.OC(C=P)CF; Ea = 50.3 ± 0.5 kcal/mol, ΔE = 12.6 ± 0.5 kcal/mol  (loss of water)
2. O/C=C/CF.OP; Ea = 69.2 ± 0.5 kcal/mol, ΔE = 8.3 ± 0.5 kcal/mol
3. O.OC(P)/C=C/F; Ea = 75.8 ± 0.5 kcal/mol, ΔE = 16.1 ± 0.5 kcal/mol  (loss of water)
4. O=C(CF)C(O)P.[H][H]; Ea = 93.3 ± 0.5 kcal/mol, ΔE = 22.9 ± 0.5 kcal/mol  (loss of hydrogen)

From O=C1CCC2=C1CC2F
1. C=C1C(=O)CC/C1=C\F; Ea = 29.9 ± 0.6 kcal/mol, ΔE = -15.5 ± 0.6 kcal/mol  (ring opening)
2. OC1=CCC2=C1CC2F; Ea = 76.1 ± 0.7 kcal/mol, ΔE = 14.4 ± 0.6 kcal/mol  ([1,3] hydrogen shift)
3. F.O=C1CCC2=CC=C12; Ea = 82.4 ± 0.6 kcal/mol, ΔE = 58.3 ± 0.7 kcal/mol  (loss of hydrogen fluoride)
4. O=C=CCC1=CCC1F; Ea = 84.1 ± 0.6 kcal/mol, ΔE = 15.0 ± 0.6 kcal/mol
5. OC1=C2CC(F)=C2CC1; Ea = 84.2 ± 0.7 kcal/mol, ΔE = 19.3 ± 0.6 kcal/mol  ([1,5] hydrogen shift)
6. OC1=C2CC(F)C2=CC1; Ea = 96.9 ± 0.7 kcal/mol, ΔE = 16.8 ± 0.6 kcal/mol  ([1,5] hydrogen shift)

From N=C([O-])Cc1ccc(F)cc1
1. NC(=O)Cc1[c-]cc(F)cc1; Ea = 22.0 ± 0.8 kcal/mol, ΔE = 21.3 ± 0.8 kcal/mol  ([1,5] hydrogen shift)
2. O=C1CC2=C[CH-]C(F)=CC2N1; Ea = 28.4 ± 0.8 kcal/mol, ΔE = 25.5 ± 0.8 kcal/mol  (ring closure (ring of 5))
3. N/C([O-])=C/c1ccc(F)cc1; Ea = 45.6 ± 0.8 kcal/mol, ΔE = -0.2 ± 0.8 kcal/mol  ([1,3] hydrogen shift)
4. O=C1C[C-]2C=CC(F)(C=C2)N1; Ea = 66.1 ± 0.8 kcal/mol, ΔE = 58.1 ± 0.8 kcal/mol  (ring closure (ring of 7))
5. O=C1CC2=CC(N1)C(F)=C[CH-]2; Ea = 67.8 ± 0.8 kcal/mol, ΔE = 65.5 ± 0.8 kcal/mol  (ring closure (ring of 6))